Calculated reaction path (gas phase, no zero-point energy; ±3 kJ/mol)

C[C@@H](N)[C@@](Cl)(BO)CO → C=C(Cl)C(C)N.OBO

Reactant (Å):
C -1.435 1.487 -0.518
C -0.683 0.206 -0.859
N -0.013 0.230 -2.155
C 0.306 -0.199 0.239
Cl 1.624 1.065 0.353
B -0.409 -0.333 1.656
O -0.105 0.422 2.720
C 0.999 -1.518 -0.079
O 1.756 -1.980 1.026
H -2.179 1.697 -1.286
H -1.955 1.410 0.440
H -0.748 2.331 -0.467
H -1.403 -0.618 -0.891
H 0.641 1.004 -2.183
H -0.691 0.396 -2.887
H -1.289 -1.131 1.765
H 0.615 1.034 2.522
H 1.600 -1.428 -0.981
H 0.227 -2.269 -0.253
H 2.500 -1.381 1.137

Transition state (Å), 140 kJ/mol above it:
C -1.498 1.403 -0.392
C -0.715 0.232 -0.969
N -0.327 0.398 -2.373
C 0.517 -0.093 -0.154
Cl 1.682 1.248 -0.026
B 0.051 -0.709 1.536
O 0.114 0.308 2.477
C 1.132 -1.342 -0.264
O 1.106 -1.803 1.622
H -2.400 1.566 -0.981
H -1.782 1.216 0.643
H -0.900 2.313 -0.424
H -1.336 -0.664 -0.912
H 0.312 1.182 -2.450
H -1.142 0.648 -2.921
H -1.024 -1.213 1.384
H 0.913 0.838 2.424
H 2.202 -1.468 -0.332
H 0.528 -2.181 -0.576
H 1.927 -1.452 1.981

Product (Å), at -74 kJ/mol:
C -1.413 1.202 -0.697
C -0.483 0.408 -1.613
N 0.153 1.197 -2.664
C 0.575 -0.315 -0.829
Cl 1.710 0.741 -0.006
B 0.153 -1.042 3.027
O -0.516 0.052 2.568
C 0.701 -1.629 -0.697
O 1.437 -1.353 2.701
H -2.210 1.652 -1.287
H -1.860 0.565 0.066
H -0.865 2.005 -0.203
H -1.059 -0.377 -2.105
H 0.697 1.945 -2.251
H -0.557 1.638 -3.234
H -0.424 -1.776 3.760
H -0.001 0.599 1.970
H 1.475 -2.078 -0.095
H 0.003 -2.274 -1.210
H 1.845 -0.730 2.093

Changing bonds at start, saddle and product (Å; atoms numbered as listed): C4-B6 1.59, 1.86, 3.95; C8-O9 1.42, 1.94, 3.49; B6-O9 2.79, 1.52, 1.36